Computed reactions, easiest found (gas phase, no zero-point energy; reactants and products apart; closed-shell steps only)

product, barrier, reaction energy (kcal/mol)

C/C=C(\O)OC(CC)CC
C/C=C\CC.CCC(=O)O	37.6 ± 0.4	-9.4 ± 0.4
CCC(=O)OC(CC)CC	50.4 ± 0.4	-26.5 ± 0.4
C/C=C/CC.CC=C(O)O	63.1 ± 0.4	+16.1 ± 0.4

* * *

C#CSC#CF.CC(=O)C12O[S+]1[C-]2O
C#CS/C=C(\F)C1(C(C)=O)OSC1=O	16.7 ± 1.0	-71.6 ± 1.0
C#C[S+]1[C-]=C(F)C2(O)SOC12C(C)=O	17.1 ± 1.0	-6.1 ± 1.0
C=C(SC#CF)C1(C(C)=O)OSC1=O	18.9 ± 1.0	-56.5 ± 1.0
CC(=O)C1(/C=C/SC#CF)OSC1=O	19.7 ± 1.0	-56.5 ± 1.0
C#CS/C(=C\F)C1(C(C)=O)OSC1=O	20.2 ± 1.0	-71.1 ± 1.0

* * *

CCC(=O)[C@](O)(CF)[C@@H](O)Br
Br.CCC(=O)C(O)(C=O)CF	37.5 ± 0.8	+16.0 ± 0.8
CC/C(O)=C(/O)CF.O=CBr	40.6 ± 0.8	+25.1 ± 0.8
CC[C@]1(O)O[C@@H](Br)[C@@]1(O)CF	56.1 ± 0.8	+16.7 ± 0.8
CCC(=O)/C(CF)=C(\O)Br.O	74.5 ± 0.8	+7.4 ± 0.8
CCC(=O)CC(=O)C(O)Br.F	76.4 ± 0.8	+1.4 ± 0.8
C/C=C(\O)[C@](O)(CF)[C@@H](O)Br	81.2 ± 0.8	+13.8 ± 0.8

* * *

[BH3-]OC(=[NH2+])CSC
[BH3-][OH+]C(=N)CSC	57.3 ± 0.5	+28.1 ± 0.5
C=S.[BH3-][OH+]C(=C)N	65.8 ± 0.5	+65.1 ± 0.5
[BH3-][OH+]/C(N)=C/SC	71.5 ± 0.5	+33.5 ± 0.5
[BH3-]O/C(CS)=[NH+]/C	93.7 ± 0.5	+8.1 ± 0.5